Computed reactions, easiest found (electronic energies, gas phase; closed-shell steps only)

From C=C(C)C(CC1CO1)(OC)OC

| product | reaction energy (kJ/mol) | barrier (kJ/mol) |
|---|---|---|
| C=C(C)C(/C=C/CO)(OC)OC | -46 ± 2 | 250 ± 2 |
| C=C(C)C(CCC=O)(OC)OC | -88 ± 2 | 257 ± 9 |
| C=C(C)C(CC(C)=O)(OC)OC | -118 ± 2 | 262 ± 9 |